Easiest reactions found, calculated (gas phase, electronic energies; relative to separate molecules; products apart, ions in contact; closed-shell steps only; machine-learned potential)

product, barrier, reaction energy (kcal/mol)

NCNC(=C=NN)C=S
N#CC(N)(C=S)NCN	26 ± 2	-35 ± 1
NC/N=C1\C(=N/N)C1S	43 ± 1	20 ± 1
C=NC(=C=NN)C=S.N	53 ± 1	17 ± 1
C=N.NN=C=C(N)C=S	66 ± 1	19 ± 1


CC1(C#CCBr)CC1
C=C(C#CCBr)CC	71 ± 2	-8 ± 1
C[C@@]12C[C@@H]1/C2=C/CBr	89 ± 2	9 ± 1
CC(=C=C1CC1)CBr	94 ± 2	8 ± 1
CCC(C)=C=C=CBr	106 ± 1	0 ± 1


C=N[C@@H]1N=NC(=S)O[C@H]1C
C#N.CC1C=NNC(=S)O1	42 ± 1	-18 ± 1
C=N/C=N/N=C=S.CC=O	46 ± 1	9 ± 1
C=N/C=N\N=C=S.CC=O	48 ± 1	9 ± 1
C=NC(NN=C=S)C(C)=O	53 ± 1	-9 ± 1
C=N/C(=N/N=C=S)C(C)O	62 ± 1	-10 ± 1


C/C(O)=[O+]/CCN
C/[O+]=C(/C)O.C=N	74 ± 1	24 ± 1


C=C(C(=O)CBr)C1CS1
O=C(CBr)C1=CCSC1	48 ± 1	-17 ± 1
C=C(/C=C/S)C(=O)CBr	50 ± 2	1 ± 1
C=C(CC=S)C(=O)CBr	53 ± 1	3 ± 1
C=C(/C=C\S)C(=O)CBr	58 ± 2	2 ± 1
C/C(=C\C=S)C(=O)CBr	58 ± 2	-3 ± 1
C=C(S)C(=C)C(=O)CBr	61 ± 2	3 ± 1
C=C(/C(O)=C\Br)C1CS1	67 ± 1	13 ± 1


C[C@@H]1CS[C@H]2O[C@@H]12
CC1CSCC1=O	45 ± 2	-24 ± 1


C=CC1C=C1Cl.CC(O)SCO
C[C@@H](OCC[C@H]1C=C1Cl)SCO	61 ± 1	-11 ± 1
C=O.CC[C@@]1(S[C@H](C)O)C=C1Cl	76 ± 1	-4 ± 1
C[C@@](O)(CC[C@@H]1C=C1Cl)SCO	84 ± 1	-24 ± 1


OCC1C=C1N=S
OC/C=C\C#[N+][S-]	10 ± 2	-49 ± 2
OC/C=C/C#[N+][S-]	12 ± 2	-50 ± 2
S/N=C1/[C@H]2CO[C@@H]12	36 ± 2	-9 ± 2
OCC1=CC/1=N/S	37 ± 2	-16 ± 2